Easiest reactions found, calculated (gas phase, electronic energies; reactants and products apart; closed-shell steps only; from a machine-learned potential)

**C=C1CN=C1C.NC1=CCOS1**
  CC1=NC[C@H]1C[C@@H]1COSC1=N   barrier 25 ± 1 kcal/mol; ΔE = -32 ± 1 kcal/mol  (addition)
  CC1=NC[C@]1(C)[C@H]1COSC1=N   barrier 25 ± 1 kcal/mol; ΔE = -35 ± 1 kcal/mol  (addition)
  CC1=NC[C@H]1C[C@]1(N)C=COS1   barrier 41 ± 1 kcal/mol; ΔE = -27 ± 1 kcal/mol  (addition)
**OC1=C2CC(F)(CO1)O2**
  O=C1OC[C@]2(F)C[C@H]1O2   barrier 14 ± 1 kcal/mol; ΔE = -63 ± 1 kcal/mol  ([1,3] hydrogen shift)
  O[C@]12[C]O[C@](F)(CO1)C2   barrier 24 ± 1 kcal/mol; ΔE = -11 ± 1 kcal/mol  ([1,2] shift of a group)
  C=C(F)CC(=O)C(=O)O   barrier 38 ± 1 kcal/mol; ΔE = -72 ± 1 kcal/mol
**CC1=C(C=N)C1.O=C=CC=S**
  C[C@]1(C(=O)C=C=S)C[C@@H]1C=N   barrier 23 ± 1 kcal/mol; ΔE = -48 ± 1 kcal/mol  (addition)
  C[C@]1([C@@H](C=O)C=S)C=C1C=N   barrier 39 ± 1 kcal/mol; ΔE = -12 ± 1 kcal/mol  (addition)
**CC(C)C[C@H](C)C[C@@H](O)P**
  CC(C)CC(C)CC=P.O   barrier 53 ± 1 kcal/mol; ΔE = 9 ± 1 kcal/mol  (loss of water)
  CC(C)CC(C)/C=C\P.O   barrier 71 ± 1 kcal/mol; ΔE = 10 ± 1 kcal/mol  (loss of water)
  CC(C)CC(C)C.OC=P   barrier 89 ± 1 kcal/mol; ΔE = 16 ± 1 kcal/mol
  C=CC.CC(C)CC(O)P   barrier 94 ± 2 kcal/mol; ΔE = 23 ± 1 kcal/mol  (loss of propene)
  CC(C)CC(C)CPCO   barrier 107 ± 2 kcal/mol; ΔE = -1 ± 1 kcal/mol
**CC1=CCCC1(N)O**
  CC1=CCCC1=O.N   barrier 42 ± 1 kcal/mol; ΔE = 1 ± 1 kcal/mol  (loss of ammonia)
  CC1=CCCC1=N.O   barrier 46 ± 1 kcal/mol; ΔE = 7 ± 1 kcal/mol  (loss of water)
  CC1=CCC=C1N.O   barrier 51 ± 1 kcal/mol; ΔE = 11 ± 1 kcal/mol  (loss of water)
  CC1=C(N)CC=C1.O   barrier 52 ± 1 kcal/mol; ΔE = 12 ± 1 kcal/mol  (loss of water)
  C[C@]12CCC[C@@]1(N)O2   barrier 68 ± 1 kcal/mol; ΔE = 7 ± 1 kcal/mol
  CC/C=C(/C)C(N)=O   barrier 74 ± 1 kcal/mol; ΔE = -7 ± 1 kcal/mol
**C=C(C)S[C@H]1CC[C@H](C)C1**
  C=CCC(C)CCC(C)=S   barrier 100 ± 2 kcal/mol; ΔE = 13 ± 1 kcal/mol
**[BH3-]/[O+]=C\CC1CC1**
  BO/C=C/C1CC1.[H][H]   barrier 24 ± 1 kcal/mol; ΔE = -4 ± 1 kcal/mol  (loss of hydrogen)
  [BH3-]/[O+]=C\CCC=C   barrier 49 ± 1 kcal/mol; ΔE = -5 ± 1 kcal/mol
**C=C=C[C@H](C)[C@@H](O)S**
  C=C/C=C\C.OC=S   barrier 34 ± 1 kcal/mol; ΔE = -2 ± 1 kcal/mol
  C=C/C=C/C.OC=S   barrier 43 ± 2 kcal/mol; ΔE = -3 ± 1 kcal/mol
  C=C=CC(C)C=S.O   barrier 44 ± 1 kcal/mol; ΔE = 14 ± 1 kcal/mol  (loss of water)
  C=C=CC(C)C=O.S   barrier 49 ± 1 kcal/mol; ΔE = 13 ± 1 kcal/mol  (loss of hydrogen sulfide)
  CC1=C[C@H](C)[C@H](S)O1   barrier 60 ± 1 kcal/mol; ΔE = -26 ± 1 kcal/mol
  CC1=C[C@H](C)[C@@H](O)S1   barrier 61 ± 1 kcal/mol; ΔE = -35 ± 1 kcal/mol
  C#CC.C=CC(O)S   barrier 61 ± 1 kcal/mol; ΔE = 27 ± 1 kcal/mol
  C=C=CCC.OC=S   barrier 78 ± 1 kcal/mol; ΔE = 12 ± 1 kcal/mol